Computed reactions and their energies (electronic energies, gas phase; relative to the pair in contact; products in contact; ±2 kJ/mol)

Reactions of C/N=C/C(F)F.[Cl-]
- C/N=C/C(F)Cl.[F-]: ΔE 129 kJ/mol  (substitution at carbon)
- CN=C=CF.F.[Cl-]: ΔE 58 kJ/mol  (loss of hydrogen fluoride)